Calculated reactions (electronic energies, gas phase; relative to separate molecules; closed-shell steps only; machine-learned potential)

product, barrier (kcal/mol)

CC[C@H](C)[C@@H](Cl)/C(Cl)=N/C
C=CCC.CN/C(Cl)=C/Cl	62.7 ± 0.7
C=CCC.CN/C(Cl)=C\Cl	63.3 ± 0.7

---

CN[C@H](F)C(=O)[C@](C)(F)NC
C=N.CNC(F)/C(O)=C(/C)F	67.1 ± 0.8

---

C/C=C\N(C)P.CCN1C=C(O)N1
CCN1NC(=O)[C@H]1[C@@H](C)CN(C)P	22.9 ± 0.9  (addition)
CC[C@H]([C@H]1C(O)=NN1CC)N(C)P	30.9 ± 1.0  (addition)

---

CNN/C=N\O.CON[SiH2]C
CNNC=N.CON[SiH](C)O	60.3 ± 0.8

---

CCC(=C=N)C(C)(C)F
CCC(C#N)=C(C)C.F	45.1 ± 0.6  (loss of hydrogen fluoride)
C=C(C)C(=C=N)CC.F	52.5 ± 0.6  (loss of hydrogen fluoride)
C=C.CC(C)(F)C#CN	67.6 ± 0.7  (loss of ethylene)
CCC1(C(C)(C)F)C=N1	67.7 ± 0.6
CC(C)(F)C1=[C-][NH2+]CC1	68.6 ± 2.1
CCC1=[C-][NH2+]CC1(C)F	70.5 ± 2.1
CCC(=C=N)CC(C)F	128.6 ± 0.7

---

N=C(P)CC=C=O
NC(=P)CC=C=O	44.0 ± 0.5  ([1,3] hydrogen shift)
N=C1CCC(=O)P1	46.7 ± 0.5
N=C1CC(C=O)P1	47.2 ± 2.1
C=CC=O.N#CP	50.1 ± 0.5
O=C1CCC(P)=N1	57.6 ± 0.5

---

C#CC(N)(C=O)C(C)(C)O
C#C/C(N)=C/O.CC(C)=O	29.8 ± 0.7  (loss of acetone)
C=C=C(N)C=O.CC(C)=O	38.0 ± 0.7  (loss of acetone)
C#C[C@]1(N)[C@H](O)OC1(C)C	52.5 ± 0.7
C#C[C@]1(C(C)(C)O)N[C@@H]1O	63.9 ± 0.7
C=C1NC1(C=O)C(C)(C)O	88.1 ± 0.7

---

CN/C=C(\C)N.OCC(O)O
CNC[C@](C)(N)O[C@H](O)CO	39.9 ± 0.8  (addition)
CN[C@H](O)[C@](C)(N)CC(O)O	85.5 ± 0.8
CNC[C@](C)(N)[C@H](O)C(O)O	87.0 ± 0.8  (addition)